Isomers, calculated energies in kJ/mol (gas phase, no zero-point energy; best shapes found; machine-learned potential, ±3 kJ/mol)

isomer,energy
C[C@H]([C@@H](C)S)[C@@H](C)C=S,0
C[C@@H](S)[C@@H](C)CCC=S,3
C[C@@H]([C@H]1C[C@@H]1S)[C@@H](C)S,24